Isomers, calculated energies in kJ/mol (gas phase, electronic energies; best shapes found)

| isomer | energy |
|---|---|
| CC[C@H]1[C@@H](Br)[Si@@H](Cl)S[C@@H]1N | 0 |
| CC[C@@H]1[C@@H](N)S[C@@]1(Br)[SiH2]Cl | 149 ± 3 |
| CC[C@H](C=N)[C@](S)(Br)[SiH2]Cl | 171 ± 3 |
| CC[C@@H]1[C@@H](N)S[SiH2][C@]1(Cl)Br | 195 ± 3 |

| isomer | energy |
|---|---|
| CC(=O)C([O-])F | 0 |
| C=C([O-])C(O)F | 15 ± 2 |
| C/C([O-])=C(/O)F | 89 ± 2 |
| CC(=O)O[CH-]F | 164 ± 2 |
| COC(F)[C-]=O | 244 ± 2 |

| isomer | energy |
|---|---|
| O=C1C=[BH-]C[NH+]=C1 | 0 |
| OC1=C=[NH+]C[BH-]=C1 | 74 ± 2 |
| OC1=C=NCBC1 | 176 ± 2 |

| isomer | energy |
|---|---|
| FC(=S)C1=NS1 | 0 |
| FC1=[S+]N=C1[S-] | 90 ± 9 |
| FC1=C2SN2S1 | 207 ± 2 |